Calculated relative energies of isomers, kcal/mol (gas phase, electronic energies; best shapes found; ±0.6 kcal/mol)

CO/C=C1/OC/C1=C/F < COC=C=C1COC1F < COC#C/C(=C\F)CO < OCC(=C=C1CO1)CF < COC#CC1(CF)CO1
0.0, 1.4, 4.2, 11.7, 18.0

C/C=C1/CN=C(C)C1 < C=C1C/C(=C\C)CN1 < C/C=C1/[CH-][NH+]=C(C)C1 < C=C1[CH-]/C(=C\C)C[NH2+]1
0.0, 9.3, 33.9, 52.8

NC(=O)C(Cl)Cl < N=C(O)C(Cl)Cl < NC(O)=C(Cl)Cl < N[C@]1(Cl)O[C@@H]1Cl < [NH3+]C([O-])=C(Cl)Cl
0.0, 12.4, 19.2, 32.9, 43.3

FC(F)(F)CC1=CCCC1 < FC(F)(F)C=C1CCCC1 < FC(F)(F)[C@@H]1[C@H]2CCC[C@H]21 < F[C@H]1[C@@H]2CCC[C@@H]2C1(F)F
0.0, 3.7, 6.7, 17.9

C/C(C=C=O)=C/[SiH3] < CC1=CC(=O)C1[SiH3] < C/C(C=[SiH2])=C/C=O < CC1=CC(O[SiH3])=C1 < CC1=CC(O)=C1[SiH3]
0.0, 1.4, 15.9, 29.1, 42.6

OB(O)CC1=CCCC1 < OB(O)C=C1CCCC1 < OB(O)[C@@H]1[C@H]2CCC[C@H]21
0.0, 0.7, 12.9

COC(C)/C=N/CS < CO/C(C)=C/NCS < COC(C)/C=[NH+]/C[S-]
0.0, 3.1, 20.7

C/C=C\N=C\O < C/C=N/C=C\O < CC1CN1C=O < C[C@H]1[C@@H]2[C@@H](O)N21
0.0, 5.2, 10.0, 42.2

CO/C(C)=C1\SCP1C < COC(C)=C=PCSC < COC#CP(C)CSC < CO/C=[C-]/P12(C)C[S+]1C2
0.0, 21.8, 29.9, 38.4

C=C(B=NC=C=O)CC#N < C=C1B=NCC(=O)C1C#N < C=C1B2N[C@H]2C(=O)[C@H]1C#N < C=C1B=CNC(=O)C1C#N < C=C1B2N[C@H]2C(=O)[C@]12C=N2 < C=C1B=[NH+][C-]=C(O)C1C#N
0.0, 8.0, 16.3, 30.0, 53.2, 61.4